Ring opening, calculated barrier and reaction energy (gas phase, electronic energies; ±0.7 kcal/mol)

(barrier, reaction energy; kcal/mol)
- O=C=NC1=NCC1CO → C=N/C(=C/CO)N=C=O: 37.3, +1.0
- CON(C)C1=NOC=C=C1 → C#C/C=C(\N=O)N(C)OC: 24.8, +3.9
- CN1NC(CO)=NC1=C=N → C/N=C(/C#[NH+])[N-]C(=N)CO: 36.9, +10.9
- C[C@H]1OCN2C[C@H]12 → C=[N+]1[CH-]C(C)OC1: 53.3, +24.8